Computed reactions, easiest found (gas phase, no zero-point energy; relative to the pair in contact; products in contact; machine-learned potential)

C=[N+]([O-])[O-].CSC1=CC(=O)OC1=O
* C/[S+]=C1/C(=O)OC(=O)C1CN([O-])[O-], activation energy 2.7 ± 0.9 kcal/mol; reaction energy -20.4 ± 0.9 kcal/mol  (addition)
* CS/C(=C/C(=O)[O-])C(=O)C[N+](=O)[O-], activation energy 8.9 ± 0.9 kcal/mol; reaction energy -7.2 ± 0.9 kcal/mol
* CSC1(C[N+](=O)[O-])C=C([O-])OC1=O, activation energy 10.0 ± 0.9 kcal/mol; reaction energy -14.7 ± 0.9 kcal/mol  (addition)
* C=[N+]([O-])OC1(SC)C=C([O-])OC1=O, activation energy 13.1 ± 0.9 kcal/mol; reaction energy 10.7 ± 0.9 kcal/mol  (addition)
* C=N[O-].CS(=O)C1=CC(=O)OC1=O, activation energy 49.5 ± 2.2 kcal/mol; reaction energy 16.6 ± 2.2 kcal/mol  (substitution at oxygen)


C=[N+]([O-])[O-].CC(C)(C)CBr
* C=[N+]([O-])OCC(C)(C)C.[Br-], activation energy 18.4 ± 0.9 kcal/mol; reaction energy -13.9 ± 0.8 kcal/mol  (substitution at carbon)
* CC(C)(C)CC[N+](=O)[O-].[Br-], activation energy 19.7 ± 0.8 kcal/mol; reaction energy -36.8 ± 0.8 kcal/mol  (substitution at carbon)
* CC1(C)CC1.C[N+](=O)[O-].[Br-], activation energy 41.7 ± 0.7 kcal/mol; reaction energy -7.6 ± 0.8 kcal/mol  (loss of bromide)


O=N[O-].c1ccc(C2CO2)cc1
* O=NOCC([O-])c1ccccc1, activation energy 19.4 ± 0.9 kcal/mol; reaction energy 5.6 ± 0.9 kcal/mol
* O=NOC(C[O-])c1ccccc1, activation energy 22.7 ± 0.8 kcal/mol; reaction energy 11.4 ± 0.8 kcal/mol
* O=NO.[O-]/C=C\c1ccccc1, activation energy 49.0 ± 2.2 kcal/mol; reaction energy -14.4 ± 0.9 kcal/mol


C1CO1.O=P([O-])(O)O
* O=P(O)(O)OCC[O-], activation energy 26.6 ± 0.6 kcal/mol; reaction energy 17.4 ± 0.6 kcal/mol
* O=P([O-])(O)OCCO, activation energy 46.3 ± 0.6 kcal/mol; reaction energy -26.8 ± 0.6 kcal/mol
* [O-]P(O)(O)(O)C1CO1, activation energy 64.8 ± 0.6 kcal/mol; reaction energy 38.0 ± 0.6 kcal/mol  (addition)


C#CC1CO1.[OH-]
* O.[CH-]=C=C1CO1, activation energy 1.6 ± 0.2 kcal/mol; reaction energy -2.0 ± 0.2 kcal/mol  (hydrogen transfer between molecules)
* C#CC1[CH-]O1.O, activation energy 6.0 ± 0.2 kcal/mol; reaction energy 4.7 ± 0.2 kcal/mol  (hydrogen transfer between molecules)
* C#CC([O-])CO, activation energy 8.8 ± 0.3 kcal/mol; reaction energy -39.6 ± 0.3 kcal/mol
* [CH-]=C(O)C1CO1, activation energy 9.7 ± 0.3 kcal/mol; reaction energy -10.8 ± 0.2 kcal/mol  (addition)
* [O-]C=C=CCO, activation energy 11.4 ± 0.3 kcal/mol; reaction energy -49.2 ± 0.3 kcal/mol


OC1CO1.[Br-]
* O=CCO.[Br-], activation energy 38.6 ± 0.3 kcal/mol; reaction energy -18.5 ± 0.3 kcal/mol
* CC(=O)O.[Br-], activation energy 67.2 ± 2.0 kcal/mol; reaction energy -35.0 ± 0.4 kcal/mol
* C=CO.[O-]Br, activation energy 77.0 ± 0.3 kcal/mol; reaction energy 45.1 ± 0.4 kcal/mol


C1CC1C1CO1.C[S-]
* CSCC([O-])C1CC1, activation energy 11.4 ± 0.6 kcal/mol; reaction energy -12.6 ± 0.6 kcal/mol
* CSC(C[O-])C1CC1, activation energy 15.3 ± 0.6 kcal/mol; reaction energy -7.6 ± 0.6 kcal/mol
* C=CC1CC1.CS[O-], activation energy 37.4 ± 0.7 kcal/mol; reaction energy 2.2 ± 0.6 kcal/mol
* [CH2-][C@@H](CSC)[C@H]1CO1, activation energy 38.2 ± 0.7 kcal/mol; reaction energy 28.9 ± 0.6 kcal/mol
* CS.[O-]/C=C/C1CC1, activation energy 43.9 ± 2.1 kcal/mol; reaction energy -13.7 ± 0.6 kcal/mol
* C=C([O-])C1CC1.CS, activation energy 47.2 ± 2.1 kcal/mol; reaction energy -20.7 ± 0.6 kcal/mol
* CS.[O-]/C=C\C1CC1, activation energy 50.8 ± 2.1 kcal/mol; reaction energy -14.3 ± 0.6 kcal/mol


CC#[O+].ClCC1CO1
* C=CCCl.[O+]#CCO, activation energy 54.1 ± 0.6 kcal/mol; reaction energy 0.5 ± 0.6 kcal/mol


OCCC1CO1.[Cl-]
* [O-]CC(Cl)CCO, activation energy 20.3 ± 0.5 kcal/mol; reaction energy 8.9 ± 0.5 kcal/mol
* OC/C=C/CO.[Cl-], activation energy 52.8 ± 0.5 kcal/mol; reaction energy -13.6 ± 0.5 kcal/mol
* C=CC[O-].C=O.Cl, activation energy 63.2 ± 0.5 kcal/mol; reaction energy 60.0 ± 0.5 kcal/mol  (loss of hydrogen chloride)
* C=CCCO.[O-]Cl, activation energy 79.0 ± 0.5 kcal/mol; reaction energy 50.7 ± 0.5 kcal/mol


C=[O+]C.FC1CO1
* C/[O+]=C\OC(C)F, activation energy 39.5 ± 0.6 kcal/mol; reaction energy -48.7 ± 0.5 kcal/mol
* C1=[O+]C1.C=O.CF, activation energy 60.3 ± 0.5 kcal/mol; reaction energy 26.4 ± 0.5 kcal/mol  (loss of fluoromethane)


C1CO1.[OH-]
* [O-]CCO, activation energy 8.4 ± 0.2 kcal/mol; reaction energy -35.5 ± 0.2 kcal/mol
* COC[O-], activation energy 55.0 ± 0.2 kcal/mol; reaction energy -28.7 ± 0.2 kcal/mol


Nc1ccc(C2CO2)cc1.[NH4+]
* N.[NH2+]=C1C=CC(=CCO)C=C1, activation energy 6.9 ± 0.8 kcal/mol; reaction energy -5.0 ± 0.8 kcal/mol
* N[C@@H]1C=CC([C@@H]2CO2)=C[C@H]1[NH3+], activation energy 58.5 ± 0.8 kcal/mol; reaction energy 32.9 ± 0.8 kcal/mol  (addition)